Calculated barriers for different R in [R]CS(=O)(=O)Cl with cyanide (hydrogen transfer between molecules) (gas phase, electronic energies; relative to the pair in contact; products in contact; lowest routes found; machine-learned potential, ±0.7 kcal/mol)

R = methyl: CCS(=O)(=O)Cl.[C-]#N → C#N.CC=S(=O)([O-])Cl

| R | barrier (kcal/mol) | reaction energy (kcal/mol) |
|---|---|---|
| methylsulfonyl | 0.6 | -23.3 |
| 4-pyridyl | 3.3 | -11.2 |
| methylthio | 4.8 | -8.8 |
| bromo | 5.2 | -0.5 |
| propynyl | 5.4 | -12.4 |
| H | 5.8 | -1.9 |
| fluoromethyl | 6.0 | -3.3 |
| acetoxy | 7.3 | -0.1 |
| allyl | 7.6 | 0.2 |
| methyl | 8.1 | 1.5 |
| isopropyl | 8.5 | 1.0 |
| carbamoyl | 8.8 | -6.7 |
| methoxy | 9.6 | 3.0 |
| dimethylphosphino | 10.5 | -4.3 |
| cyclobutyl | 13.5 | -1.2 |